Computed reactant, transition state and product (gas phase, electronic energies; from a machine-learned potential, ±0.6 kcal/mol)

CC(C)C1CN1O → C=NC(O)C(C)C

Reactant (Å):
C 1.86 -0.16 -0.75
C 0.72 0.34 0.12
C 0.99 0.08 1.60
C -0.58 -0.32 -0.28
C -1.44 0.22 -1.36
N -1.80 0.41 0.06
O -2.83 -0.55 0.39
H 2.79 0.33 -0.49
H 1.66 0.02 -1.81
H 2.00 -1.24 -0.62
H 0.60 1.41 -0.03
H 0.16 0.42 2.21
H 1.89 0.60 1.92
H 1.14 -0.98 1.78
H -0.65 -1.39 -0.12
H -1.16 1.14 -1.87
H -2.06 -0.47 -1.90
H -3.37 -0.05 1.00

Transition state (Å), 57.9 kcal/mol above it:
C 2.04 -0.04 -0.46
C 0.77 0.37 0.29
C 0.81 -0.15 1.73
C -0.43 -0.18 -0.39
C -1.95 0.09 -1.87
N -1.49 0.58 -0.69
O -2.52 -0.15 0.62
H 2.92 0.35 0.05
H 2.03 0.34 -1.48
H 2.12 -1.13 -0.50
H 0.68 1.46 0.30
H -0.07 0.16 2.29
H 1.70 0.23 2.23
H 0.85 -1.24 1.75
H -0.46 -1.24 -0.61
H -2.42 0.77 -2.56
H -1.96 -0.98 -2.05
H -2.73 0.59 1.20

Product (Å), at -42.1 kcal/mol:
C 1.53 0.16 -0.50
C 0.45 0.34 0.56
C 0.82 -0.42 1.83
C -0.91 -0.14 0.04
C -1.37 0.05 -2.23
N -1.30 0.65 -1.11
O -1.92 -0.01 1.01
H 2.50 0.46 -0.11
H 1.33 0.76 -1.39
H 1.60 -0.88 -0.81
H 0.34 1.40 0.79
H 0.05 -0.29 2.59
H 1.77 -0.06 2.22
H 0.92 -1.48 1.62
H -0.85 -1.21 -0.19
H -1.66 0.61 -3.11
H -1.16 -1.02 -2.35
H -2.21 0.90 0.98

Changing bonds at start, saddle and product (Å; atoms numbered as listed): C4–C5 1.48, 2.14, 2.32; N6–O7 1.44, 1.82, 2.31; C4–O7 2.36, 2.32, 1.41


C[C@H]1CC[C@@](C)(F)C1=O → C=C1CCC(C)C1=O.F (loss of hydrogen fluoride)

Reactant (Å):
C -2.25 -0.85 -0.89
C -0.76 -0.75 -0.64
C -0.01 0.31 -1.45
C 1.24 0.60 -0.60
C 0.73 0.61 0.83
C 1.72 0.42 1.93
F 0.07 1.84 1.03
C -0.42 -0.43 0.80
O -0.95 -0.88 1.78
H -2.73 0.12 -0.73
H -2.71 -1.57 -0.20
H -2.46 -1.17 -1.91
H -0.29 -1.73 -0.83
H 0.24 -0.02 -2.45
H -0.62 1.21 -1.52
H 1.97 -0.21 -0.71
H 1.73 1.54 -0.84
H 2.46 1.21 1.92
H 2.23 -0.54 1.82
H 1.20 0.41 2.89

Transition state (Å), 56.5 kcal/mol above it:
C -2.31 -0.41 -0.66
C -0.84 -0.78 -0.58
C 0.09 0.07 -1.45
C 1.42 0.14 -0.69
C 1.04 0.07 0.74
C 1.75 0.48 1.87
F -0.08 1.76 0.77
C -0.29 -0.65 0.83
O -0.77 -1.08 1.85
H -2.44 0.63 -0.38
H -2.90 -1.03 0.03
H -2.69 -0.55 -1.67
H -0.72 -1.84 -0.84
H 0.21 -0.34 -2.45
H -0.31 1.08 -1.53
H 2.02 -0.76 -0.88
H 2.03 1.01 -0.92
H 0.96 1.44 1.63
H 2.77 0.81 1.75
H 1.44 0.07 2.82

Product (Å), at +8.7 kcal/mol:
C -2.30 -0.70 -0.66
C -0.79 -0.87 -0.55
C 0.06 0.09 -1.38
C 1.44 0.07 -0.69
C 1.11 -0.08 0.76
C 1.81 0.27 1.85
F 0.18 2.84 0.87
C -0.27 -0.67 0.86
O -0.86 -0.91 1.89
H -2.57 0.33 -0.40
H -2.81 -1.37 0.02
H -2.64 -0.90 -1.68
H -0.52 -1.90 -0.81
H 0.11 -0.19 -2.43
H -0.36 1.09 -1.31
H 2.01 -0.80 -1.03
H 2.04 0.96 -0.90
H 0.56 2.07 1.21
H 2.79 0.71 1.77
H 1.39 0.09 2.83

Bond lengths, start to saddle to product (Å; atoms in order): C5–F7 1.41, 2.03, 3.06; C6–H18 1.09, 1.27, 2.28; F7–H18 2.62, 1.38, 0.93


C=C[C@]1(OCBr)O[C@@H]1O → C/C=C(\OC=O)OCBr

Reactant (Å):
C 1.17 -1.49 -1.00
C 0.13 -1.17 -0.23
C -0.05 0.16 0.38
O -1.35 0.62 0.43
C -1.83 0.95 -0.86
Br -3.55 1.76 -0.66
O 0.94 1.15 0.07
C 0.86 0.67 1.41
O 1.92 -0.03 1.90
H 1.28 -2.49 -1.41
H 1.92 -0.75 -1.25
H -0.63 -1.90 0.01
H -1.18 1.68 -1.34
H -1.96 0.06 -1.47
H 0.49 1.39 2.13
H 2.11 -0.76 1.30

Transition state (Å), 32.2 kcal/mol above it:
C -1.35 -1.53 -0.72
C -0.80 -0.79 0.32
C 0.20 0.16 0.11
O 0.77 0.84 1.15
C 0.21 2.13 1.28
Br 1.25 3.09 2.58
O 0.47 0.67 -1.17
C 1.26 -0.49 -1.03
O 0.97 -1.53 -1.71
H -1.62 -1.00 -1.63
H -2.00 -2.35 -0.46
H -0.90 -1.11 1.35
H 0.27 2.68 0.35
H -0.80 2.08 1.66
H 2.25 -0.34 -0.63
H -0.17 -1.87 -1.27

Product (Å), at -18.7 kcal/mol:
C -1.66 -1.74 -0.29
C -0.97 -0.78 0.64
C -0.01 0.04 0.26
O 0.70 0.84 1.11
C 0.53 2.21 0.84
Br 1.72 3.18 2.00
O 0.38 0.15 -1.07
C 1.61 -0.37 -1.35
O 2.09 -0.29 -2.44
H -2.19 -1.21 -1.07
H -2.37 -2.35 0.25
H -1.25 -0.74 1.68
H 0.81 2.45 -0.18
H -0.48 2.53 1.07
H 2.07 -0.87 -0.49
H -0.95 -2.40 -0.78

Bond lengths, start to saddle to product (Å; atoms in order): C3–C8 1.46, 1.69, 2.32; O9–H16 0.96, 1.27, 4.05; C1–H16 2.59, 1.34, 1.09